Computed reactions and their energies (gas phase, electronic energies; products apart; closed-shell steps only; from a machine-learned potential, ±0.6 kcal/mol)

reactant: CS(=O)c1c[c:1](=O)[cH:4][cH:3][o:2]1
product: CS(=O)C(C=[C:1]=O)=[O:2].[CH:3]#[CH:4]
bonds: broken C1-C4, O2-C3
reaction energy: +50 kcal/mol

reactant: CS(c1o[cH:2][cH:3]c(=O)[cH:1]1)=[O:4]
product: C[S+]1[C-]2O[CH:2]([CH:3]3C(=O)[CH:1]23)[O:4]1
bonds: formed C1-C3, C2-O4
reaction energy: +76 kcal/mol

reactant: CS(=O)[c:3]1[cH:2][c:1](=O)cc[o:4]1
product: CS(=O)[C:3]#[CH:2].O=[C:1]=CC=[O:4]
bonds: broken C1-C2, C3-O4
reaction energy: +60 kcal/mol

---

reactant: N#CCc1occc(=[O:1])[cH:2]1
product: N#CCC1=[C:2]=C([OH:1])C=CO1
bonds: broken C2-H3; formed O1-H3
reaction energy: +43 kcal/mol

reactant: N#CCc1c[c:1](=O)[cH:4][cH:3][o:2]1
product: N#CCC(C=[C:1]=O)=[O:2].[CH:3]#[CH:4]
bonds: broken C1-C4, O2-C3
reaction energy: +55 kcal/mol

reactant: O=c1ccoc([CH2:1][C:2]#[N:3])c1
product: O=c1ccoc([CH:1]2[CH:2]=[N:3]2)c1
bonds: broken C1-H4; formed C1-N3, C2-H4
reaction energy: +40 kcal/mol

reactant: N#CC[c:3]1[cH:2][c:1](=O)cc[o:4]1
product: N#CC[C:3]#[CH:2].O=[C:1]=CC=[O:4]
bonds: broken C1-C2, C3-O4
reaction energy: +59 kcal/mol

reactant: N#C[CH2:3][c:1]1cc(=O)cc[o:2]1
product: N#C[CH:3]=[C:1]=CC(=O)/C=C\[OH:2]
bonds: broken C1-O2, C3-H4; formed O2-H4
reaction energy: +28 kcal/mol

reactant: N#C[CH2:4]c1o[cH:2][cH:3]c(=O)[cH:1]1
product: N#C/[CH:4]=C1\O[CH2:2][C@@H:3]2C(=O)[C@H:1]12
bonds: broken C4-H5; formed C1-C3, C2-H5
reaction energy: +39 kcal/mol

---

reactant: Nc1occc(=[O:1])[cH:2]1
product: NC1=[C:2]=C([OH:1])C=CO1
bonds: broken C2-H3; formed O1-H3
reaction energy: +39 kcal/mol

reactant: O=c1cc[o:2][c:1]([NH2:3])c1
product: O=C(C=[C:1]=[NH:3])/C=C\[OH:2]
bonds: broken C1-O2, N3-H4; formed O2-H4
reaction energy: +22 kcal/mol

reactant: O=c1ccoc([NH2:2])[cH:1]1
product: O=C1C=COC(=[NH:2])[CH2:1]1
bonds: broken N2-H3; formed C1-H3
reaction energy: +7 kcal/mol

reactant: Nc1c[c:1](=O)[cH:4][cH:3][o:2]1
product: NC(C=[C:1]=O)=[O:2].[CH:3]#[CH:4]
bonds: broken C1-C4, O2-C3
reaction energy: +48 kcal/mol

reactant: O=c1[cH:1]c([NH2:4])o[cH:2][cH:3]1
product: O=C1[C@H:1]2C(=[NH:4])O[CH2:2][C@@H:3]12
bonds: broken N4-H5; formed C1-C3, C2-H5
reaction energy: +38 kcal/mol

---

reactant: O=c1ccoc([CH2:2][O:3][CH3:4])[cH:1]1
product: O=C1C=COC(=[CH2:2])[CH2:1]1.[O:3]=[CH2:4]
bonds: broken C2-O3, C4-H5; formed C1-H5
reaction energy: +20 kcal/mol

reactant: COCc1occc(=[O:1])[cH:2]1
product: COCC1=[C:2]=C([OH:1])C=CO1
bonds: broken C2-H3; formed O1-H3
reaction energy: +46 kcal/mol

reactant: COC[c:3]1[cH:2][c:1](=O)cc[o:4]1
product: COC[C:3]#[CH:2].O=[C:1]=CC=[O:4]
bonds: broken C1-C2, C3-O4
reaction energy: +59 kcal/mol

reactant: COCc1c[c:1](=O)[cH:4][cH:3][o:2]1
product: COCC(C=[C:1]=O)=[O:2].[CH:3]#[CH:4]
bonds: broken C1-C4, O2-C3
reaction energy: +54 kcal/mol

reactant: O=c1ccoc([CH2:1][O:2][CH3:3])c1
product: O=c1ccoc([CH:1]=[O:2])c1.[CH4:3]
bonds: broken C1-H4, O2-C3; formed C3-H4
reaction energy: 0 kcal/mol

reactant: CO[CH2:3]c1c[c:1](=O)[cH:2]co1
product: CO/[CH:3]=C(/C=[C:1]=O)OC=[CH2:2]
bonds: broken C1-C2, C3-H4; formed C2-H4
reaction energy: +41 kcal/mol

---

reactant: Clc1occc(=[O:1])[cH:2]1
product: ClC1=[C:2]=C([OH:1])C=CO1
bonds: broken C2-H3; formed O1-H3
reaction energy: +43 kcal/mol

reactant: O=[c:1]1cc(Cl)[o:2][cH:3][cH:4]1
product: O=[C:1]=CC(Cl)=[O:2].[CH:3]#[CH:4]
bonds: broken C1-C4, O2-C3
reaction energy: +46 kcal/mol

reactant: O=[c:1]1cc[o:4][c:3](Cl)[cH:2]1
product: Cl[C:3]#[CH:2].O=[C:1]=CC=[O:4]
bonds: broken C1-C2, C3-O4
reaction energy: +63 kcal/mol